Computed reactions, easiest found (gas phase, electronic energies; products apart; from a machine-learned potential)

reaction, barrier, reaction energy (kJ/mol)
C=C(C)[C@@]12OCCN1[C@@H]2Br >> C=C(C)C1(Br)C=NCCO1  73 ± 3  -83 ± 3
C=C(C)[C@@]12OCCN1[C@@H]2Br >> CC1=C2OCCN(C1)C2Br  278 ± 9  +106 ± 3
C=C(C)[C@@]12OCCN1[C@@H]2Br >> C=C(C)C(Br)C1=NCCO1  374 ± 9  -116 ± 3
CCC(O)C(=O)F >> CCC=O.F.[C-]#[O+]  195 ± 2  +89 ± 2
CCC(O)C(=O)F >> CC[C@@H]1O[C@@]1(O)F  266 ± 2  +108 ± 2
CCC(O)C(=O)F >> CCC(O)=C=O.F  279 ± 2  +171 ± 2
CCC(O)C(=O)F >> C=C.O/C=C(/O)F  288 ± 2  +232 ± 2
CCC(O)C(=O)F >> CC/C(O)=C(\O)F  352 ± 2  +98 ± 2
C/C(=C/O)CN=S >> CC1(C=O)CN1S  68 ± 9  -22 ± 9
C/C(=C/O)CN=S >> CC(=C/O)/C=N/S  186 ± 9  -109 ± 9
C/C(=C/O)CN=S >> CC1=CON(S)C1  224 ± 9  +60 ± 9
NC#CSN(N)CF >> N=NCF.NC=C=S  127 ± 2  +27 ± 2
NC#CSN(N)CF >> N/N=C/F.NC=C=S  159 ± 3  +1 ± 2
NC#CSN(N)CF >> N=C=C=S.NNCF  204 ± 2  +96 ± 9